Calculated reactions, lowest barriers found (electronic energies, gas phase; machine-learned potential, ±3 kJ/mol)

Start: CC1=CO[BH2-]C(=O)C1=[NH2+]
→ CC1=COBC(=O)C1N: ΔE = -19 kJ/mol; Ea = 99 kJ/mol